Easiest reactions found, calculated (gas phase, electronic energies; ±0.8 kcal/mol)

Reactant: C=CN1BCC(C)(/N=C/N)C1
Product: C=CN1BCC(C)(NC=N)C1
Barrier: 51.5 kcal/mol
Reaction energy: -0.7 kcal/mol